Computed reactions, easiest found (gas phase, electronic energies; products apart, ions in contact; closed-shell steps only; ±0.6 kcal/mol)

**N=C([O-])COC(F)(F)F**

| product | barrier (kcal/mol) | reaction energy (kcal/mol) |
|---|---|---|
| O=C1CN1.[O-]C(F)(F)F | 28.7 | +3.6 |
| COC(F)(F)F.N#C[O-] | 44.6 | -8.4 |
| N/C([O-])=C/OC(F)(F)F | 49.6 | +14.3 |
| [NH-]/C(O)=C\OC(F)(F)F | 50.0 | +24.9 |

**O=C(O)CCNC(=O)Cc1ccncc1**

| product | barrier (kcal/mol) | reaction energy (kcal/mol) |
|---|---|---|
| C=NC(=O)Cc1ccncc1.CC(=O)O | 106.6 | +35.7 |